Calculated reactions, lowest barriers found (gas phase, no zero-point energy; products apart; closed-shell steps only; machine-learned potential)

reaction, barrier, reaction energy (kcal/mol)
O=C=NCC1=C(S)C1O>>O=C=NC/C([C]S)=C/O  26.0 ± 0.6  +1.9 ± 0.6
O=C=NCC1=C(S)C1O>>O.O=C=NCC1=CC1=S  38.0 ± 0.6  +7.6 ± 0.6
O=C=NCC1=C(S)C1O>>O=C=NCC(=C=S)CO  51.3 ± 0.6  -23.4 ± 0.6
O=C=NCC1=C(S)C1O>>O=C1NCC2=C(S)C2O1  63.6 ± 0.6  -5.9 ± 0.6
O=C=NCC1=C(S)C1O>>O.O=C=N/C=C1C=C\1S  64.6 ± 0.6  +17.0 ± 0.6
C=C(P(C)C)C(C)(O)F>>C=C(C(C)=O)P(C)C.F  39.8 ± 0.6  +8.3 ± 0.6
C=C(P(C)C)C(C)(O)F>>C=C(O)C(=C)P(C)C.F  54.4 ± 0.6  +20.3 ± 0.6
C=C(P(C)C)C(C)(O)F>>CP(C)[C@]1(C)O[C@]1(C)F  63.3 ± 0.7  +12.8 ± 0.6
C=C(P(C)C)C(C)(O)F>>C=C(F)C(=C)P(C)C.O  76.3 ± 0.6  +21.2 ± 0.6
C=C(P(C)C)C(C)(O)F>>CP(C)[C@]1(C)C[C@@]1(O)F  78.5 ± 0.6  +14.6 ± 0.6
C=C(P(C)C)C(C)(O)F>>C=CP(C)C.CC(=O)F  81.6 ± 0.6  +6.6 ± 0.6
C=C(P(C)C)C(C)(O)F>>C.C=C(C(=O)F)P(C)C  85.9 ± 0.6  +3.0 ± 0.6
CC1(C)NN=CC[SiH2]1>>C=C(C)[SiH2]CCN=N  55.1 ± 0.6  +17.5 ± 0.6
CC1(C)NN=CC[SiH2]1>>CC1(C)[NH2+]N=CC[SiH-]1  59.0 ± 0.6  +41.0 ± 0.6
CC1(C)NN=CC[SiH2]1>>C=C(C)[SiH2]C/C=N\N  75.2 ± 0.6  +11.3 ± 0.6
C=C(P)C(CC)CN>>C=N.CC/C=C(/C)P  49.9 ± 0.6  +21.5 ± 0.6
C=C(P)C(CC)CN>>C=N.CC/C=C(\C)P  50.1 ± 0.6  +22.3 ± 0.6
C=C(P)C(CC)CN>>CC[C@H](CN)[C@H]1CP1  56.5 ± 2.1  -2.4 ± 0.6
C=C(P)C(CC)CN>>CC[C@H]1CNC[C@H]1P  58.5 ± 0.6  -7.2 ± 0.6
C=C(P)C(CC)CN>>CCC(CN)C(C)=P  68.9 ± 0.6  -2.1 ± 0.6
C=C(P)C(CC)CN>>C=C(P)C(=C)CC.N  71.9 ± 0.6  +12.0 ± 0.6
C=C(P)C(CC)CN>>C[C@H]1[C@H](CN)[C@@]1(C)P  78.6 ± 2.1  +4.9 ± 0.6
C=C(P)C(CC)CN>>CC[C@H]1CN[C@@]1(C)P  94.8 ± 0.6  +6.2 ± 0.6
C=C(P)C(CC)CN>>C=C(P)CCC.C=N  101.5 ± 0.6  +23.3 ± 0.6
C=NC(=O)NOCC>>C=[NH+]/C([O-])=N/OCC  42.9 ± 0.6  +23.4 ± 0.6
C=NC(=O)NOCC>>C=NC(=N)O.CC=O  52.0 ± 0.6  -18.5 ± 0.6
C=NC(=O)NOCC>>C=C.C=NC(=O)NO  62.7 ± 0.6  +18.4 ± 0.6
CCCCN(C)C(=O)F>>C/N=C(/O)F.C=CCC  65.1 ± 0.7  +39.2 ± 0.6
CCCCN(C)C(=O)F>>CCCC/N=C(\F)OC  82.2 ± 0.6  +24.0 ± 0.6
CCCCN(C)C(=O)F>>C=CCC.CNC(=O)F  84.7 ± 0.6  +19.2 ± 0.6
CCCCN(C)C(=O)F>>CCC[C@H]1N(C)[C@@]1(O)F  91.9 ± 0.6  +38.9 ± 0.6
CCCCN(C)C(=O)F>>C.CCC/C=N\C(=O)F  101.4 ± 0.6  +19.9 ± 0.6
C=C1[C@H](C)[C@]1(C)C(=N)P>>C=CC(=C)/C(C)=C(\N)P  33.5 ± 0.6  -17.0 ± 0.6
C=C1[C@H](C)[C@]1(C)C(=N)P>>C=C1[C@H](C)[C@]1(C)C(N)=P  40.5 ± 0.6  -4.4 ± 0.6
C=C1[C@H](C)[C@]1(C)C(=N)P>>C=CC(C)(C=C)C(=N)P  67.0 ± 0.6  -9.9 ± 0.6
C=C1[C@H](C)[C@]1(C)C(=N)P>>C#C[C@H](C)[C@H](C)C(=N)P  80.6 ± 2.1  -1.0 ± 0.6
C/C(=[O+]\[B-](F)(F)F)C(C)Cl>>C[C@H](Cl)[C@](C)(F)OB(F)F  25.9 ± 0.7  +6.8 ± 0.7
C/C(=[O+]\[B-](F)(F)F)C(C)Cl>>C=C/C(C)=[O+]/[B-](F)(F)F.Cl  62.1 ± 0.7  +15.9 ± 0.7